Easiest reactions found, calculated (gas phase, electronic energies; products apart; closed-shell steps only; ±0.03 eV)

**CC#CCC(O)(C#N)CC#N**
* C=C=N.CC#CCC(=O)C#N, ΔE 1.87 eV; activation energy 2.27 eV
* C/C=C1\CC(C#N)(CC#N)O1, ΔE -0.13 eV; activation energy 3.16 eV
* C#C/C(C)=N\C=C(/O)CC#N, ΔE 0.41 eV; activation energy 3.96 eV
* C#C/C(C)=N\C=C(\O)CC#N, ΔE 0.64 eV; activation energy 4.00 eV
* CC#CCC(=O)C#N.CC#N, ΔE 0.66 eV; activation energy 4.15 eV


**N#CC(O)(CN)C[SiH3]**
* C=C(C#N)CN.O[SiH3], ΔE -0.24 eV; activation energy 1.85 eV
* N#C/C(=C/[SiH3])CN.O, ΔE 0.60 eV; activation energy 3.10 eV
* NCC1(O)C=N[SiH2]C1, ΔE -0.59 eV; activation energy 3.39 eV
* N=C1NCC1(O)C[SiH3], ΔE 0.64 eV; activation energy 3.92 eV
* CN.N#CC(=O)C[SiH3], ΔE 0.87 eV; activation energy 4.26 eV


**C=CCCC(O)(C#N)COC**
* COCC1(C#N)CCCCO1, ΔE -0.64 eV; activation energy 2.92 eV
* C=CCC.COCC(=O)C#N, ΔE 0.80 eV; activation energy 3.99 eV
* C=CCCC(=O)C#N.COC, ΔE 0.73 eV; activation energy 4.43 eV


**N#CC(O)CCN**
* N=C1[NH2+]CCC1[O-], ΔE 2.21 eV; activation energy 2.52 eV
* N=C1NCCC1O, ΔE -0.42 eV; activation energy 2.71 eV
* C=CC(O)C#N.N, ΔE 0.75 eV; activation energy 2.94 eV
* N#C/C=C/CN.O, ΔE 0.41 eV; activation energy 3.20 eV
* C=CN.N=C=CO, ΔE 2.27 eV; activation energy 3.24 eV
* C=N.CC(O)C#N, ΔE 0.97 eV; activation energy 4.70 eV


**N#CC(O)CC(F)F**
* O=CCC(F)F.[C-]#[NH+], ΔE 1.42 eV; activation energy 2.75 eV
* N#C/C=C/C(F)F.O, ΔE 0.56 eV; activation energy 3.07 eV
* F.N#CC(O)/C=C\F, ΔE 1.05 eV; activation energy 3.11 eV
* N#C/C=C\C(F)F.O, ΔE 0.56 eV; activation energy 3.15 eV
* C=C(F)F.N=C=CO, ΔE 2.62 eV; activation energy 3.76 eV
* CC(F)F.N#CC=O, ΔE 0.83 eV; activation energy 4.36 eV


**N#CC(O)CC(F)(F)F**
* N#C/C=C/C(F)(F)F.O, ΔE 0.52 eV; activation energy 3.00 eV
* N#C/C=C\C(F)(F)F.O, ΔE 0.62 eV; activation energy 3.13 eV
* F.N#CC(O)C=C(F)F, ΔE 1.38 eV; activation energy 3.31 eV
* N=CC(=O)CC(F)(F)F, ΔE 0.15 eV; activation energy 3.47 eV
* O=CCC(F)(F)F.[C-]#[NH+], ΔE 1.36 eV; activation energy 3.56 eV
* CC(F)(F)F.N#CC=O, ΔE 0.70 eV; activation energy 4.40 eV


**C#CCCC(O)(C#N)OC**
* C#CCCC(=O)C#N.CO, ΔE 0.60 eV; activation energy 1.96 eV
* C=C1CCC(C#N)(OC)O1, ΔE -1.18 eV; activation energy 2.61 eV
* C#CCCC(O)=C=N.C=O, ΔE 1.95 eV; activation energy 2.90 eV
* COC1(O)CC=C=CC1=N, ΔE 0.73 eV; activation energy 4.60 eV


**N#CC(O)(Br)CCCO**
* Br.N#CC(=O)CCCO, ΔE 0.39 eV; activation energy 1.51 eV
* Br.N#C/C(O)=C/CCO, ΔE 0.67 eV; activation energy 1.93 eV
* O=C(Br)CCCO.[C-]#[NH+], ΔE 0.85 eV; activation energy 2.81 eV
* C=CCC(O)(Br)C#N.O, ΔE 0.53 eV; activation energy 3.08 eV
* N#C/C(Br)=C\CCO.O, ΔE 0.52 eV; activation energy 3.44 eV
* C=O.CCC(O)(Br)C#N, ΔE 0.78 eV; activation energy 4.11 eV